Isomers, calculated energies in kcal/mol (gas phase, electronic energies; best shapes found; from a machine-learned potential, ±0.5 kcal/mol)

CC1/C(=[NH+]/[O-])CCON1C  0
CC1=C(NO)CCON1C  2
C/C(=[N+](\C)[O-])C1(NO)CC1  14

O=C1CC(=O)OC(CO)C1  0
O=C1CC(=O)C(CCO)O1  2
O=C(O)C/C(O)=C/C=C\O  8
O=C(O)C/C(O)=C/C=C/O  8
O=C(O)CC(=O)/C=C/CO  9

C[C@H]1CN[C@@H]2S[C@H]12  0
CC1=CC(S)NC1  4
CC1=CC([S-])[NH2+]C1  23
C[C@]12CN[C@H]1[C@H]2S  36

COC(=O)/C=C/C[SiH2]O  0
COC1=CCC(O)[SiH2]O1  28
CO/C(=C/C=C/O)O[SiH3]  43
COC(=O)/C=C/C(O)[SiH3]  46

CC(=O)C(O)/C=C/C(=O)CO  0
O=CCC(O)/C=C/C(=O)CO  9
O=C(/C=C/C(O)=C/CO)CO  12
O=C(/C=C/[C@H](O)[C@H]1CO1)CO  29
O=C(CO)C[C@H]1O[C@@H]1[C@H]1CO1  42

CCC(O)/C=C/C(=O)P(C)C  0
CC[C@H]1O[C@@H]1CC(=O)P(C)C  11
CCC(O)C=C=C(O)P(C)C  24

CS[C@H]1NCN[C@]1(C)F  0
C=N[C@](C)(F)[C@H](N)SC  10
C=N[C@](F)(SC)[C@H](C)N  13

C/C(=C\N)C(=S)C(N)=P  0
C/C(=C\N)C(=S)C(=N)P  7
C/C(C=N)=C(\[S-])C(=[NH2+])P  24
C/C(=C\N)C(=S)NC#[PH2]  41

COC(=O)C1(O)C=CC(O)=CC1  0
CCC(=O)/C=C\C(=O)C(=O)OC  3
C=C/C(O)=C\C=C(/O)C(=O)OC  8
C=CC(O)/C=C\C(=O)C(=O)OC  19

CC(S)/C(Cl)=C/O  0
C[C@H]1S[C@]1(Cl)CO  0
CC(Cl)C(=S)CO  2
C/C(S)=C(\Cl)CO  4
C=CC(S)(Cl)CO  8